Easiest reactions found, calculated (electronic energies, gas phase; products apart; ±1.8 kJ/mol)

reaction, reaction energy, barrier (kJ/mol)
CCOSC#N>>CC=O.N=C=S,-53,176
CCOSC#N>>C#N.C/C=[O+]/[S-],183,252